Retro-[2+2] cycloaddition, calculated (gas phase, electronic energies; products apart; closed-shell steps only)

barrier, reaction energy in kJ/mol
NC1=C(SCO)C(=S)O1>>NC#CSCO.O=C=S  146 ± 3  1 ± 3
CC[C@@](Cl)(SN)[C@H]1CC[C@@H]1C>>C/C=C/C(Cl)(CC)SN.C=C  304 ± 9  104 ± 3
CN1CN2O[C@@](C)(F)[C@@H]12>>CC(=O)F.CN1C=NC1  156 ± 9  -179 ± 3
N=C1C=NO1>>C#N.N=C=O  124 ± 9  -238 ± 1
C[C@@H]1CO[C@H]1[SiH3]>>C/C=C/[SiH3].C=O  249 ± 9  19 ± 2
CN1CC(=S)C1=N>>C=NC.N=C=C=S  278 ± 9  210 ± 9
CCN1CNC1(C)C>>C=NCC.CC(C)=N  205 ± 2  16 ± 2
CC(Cl)N1OCC1=O>>C=O.CC(Cl)N=C=O  187 ± 9  -124 ± 2
CC[C@@H]1CO[C@@H]1[C@H](C=O)CF>>C=CCC.O=CC(C=O)CF  271 ± 3  40 ± 3
ClC1NCN1>>C=N.N=CCl  219 ± 1  31 ± 1
C=CC1CCP1>>C=C.C=CC=P  260 ± 9  111 ± 2
C=CC1(C)ONC1=O>>C=CC(C)=O.N=C=O  170 ± 9  -192 ± 2